Ring opening, calculated reaction energy and barrier (electronic energies, gas phase; closed-shell steps only)

(reaction energy, barrier; kJ/mol)
C[C@@]1(N)C(=O)[C@@]1(F)[SiH3]>>CC(=[NH2+])/C([O-])=C(/F)[SiH3]  -58 ± 3  14 ± 2
CC1=C(CN)OC1N>>C/C(=C\N)C(=O)CN  -114 ± 2  44 ± 2
O=C1C2=C(C2)C1S>>O=C=C1C/C1=C\S  -199 ± 2  67 ± 2
CC1C(Br)=C(C#N)N1N>>C/C=C(Br)\C(C#N)=N\N  -87 ± 3  82 ± 3
C=C(C)/C=N/C1=CC1N>>C=C(C)/C=N\[C]/C=C\N  -59 ± 3  90 ± 3
NN1NN1>>[NH-]/[NH+]=N\N  -118 ± 1  127 ± 9
CCN1CC=C1C>>C=C/C(C)=N/CC  -70 ± 2  129 ± 2
CC(C)(C)C1=NCC1>>C=NC(=C)C(C)(C)C  0 ± 2  156 ± 2
CCC([SiH3])C1=CCC1>>C=CC(=C)C([SiH3])CC  -32 ± 2  156 ± 2
C=C(CC)C1PS1>>C=C(C=[PH]=S)CC  21 ± 2  186 ± 9
C=C=C=N/N=C1/CN1>>C=C=C=N/N=[C-]\[NH+]=C  121 ± 2  197 ± 3
C[C@@H]1NN[C@]1(C)S>>CC(=[SH+])C(C)N[NH-]  135 ± 9  208 ± 9
C=C1NC2=NCC=C12>>C=C([NH-])C1=CC[N+]#C1  165 ± 9  213 ± 9